Computed reactions and their energies (electronic energies, gas phase; relative to the pair in contact; products in contact; from a machine-learned potential, ±0.5 kcal/mol)

# CN=C=O.[N-]=[N+]=[N-]
→ C/N=C(/[O-])N=[N+]=[N-]: ΔE +1.9 kcal/mol
→ CN=[N+]=[N-].N#C[O-]: ΔE -2.0 kcal/mol